Isomers by computed energy, kcal/mol (electronic energies, gas phase; best shapes found; from a machine-learned potential, ±0.4 kcal/mol)

[C-]#[N+]CC=S  0.0
S=C1C=NC1  2.4
C=NC=C=S  3.1
C1=N[C@@H]2S[C@H]12  17.0
SC1=CN=C1  38.3

CCC(C)=C=CC=O  0.0
C[C@@H]1C(=CC=O)[C@H]1C  6.3
CC1=C(/C=C\O)C1C  21.9